Partners for COC(=O)/C=C/B(O)O: lowest computed barriers found (gas phase, no zero-point energy; reactants and products apart; ±0.8 kcal/mol)

| partner | products | barrier (kcal/mol) | reaction energy (kcal/mol) |
|---|---|---|---|
| ozone | COC(=O)[C@@H]1OOO[C@H]1B(O)O | 2.4 | -53.6 |
| diazomethane | COC(=O)[C@@H]1CN=N[C@H]1B(O)O | 8.2 | -32.8 |
| hydrogen chloride | CO/C(O)=C/C(Cl)B(O)O | 16.2 | 5.9 |
| phosphaethene | COC1=CC(B(O)O)PCO1 | 17.3 | -9.6 |
| dimethylborane | COC(=O)/C=C/B(O)OB(C)C.[H][H] | 20.0 | -26.5 |
| vinyl alcohol | COC(=O)CC(CC=O)B(O)O | 22.4 | -36.1 |
| imidazole | COC1=C[C@@H](B(O)O)[C@H]2N=CN[C@H]2O1 | 35.9 | 4.0 |
| hydrazine | COC(=O)CC(NN)B(O)O | 36.5 | -20.6 |
| phosphine | COC(=O)C(P)CB(O)O | 42.8 | -25.3 |
| hydrogen sulfide | CO.O=C(S)/C=C/B(O)O | 44.0 | 10.7 |